Calculated relative energies of isomers, kJ/mol (gas phase, electronic energies; best shapes found; machine-learned potential, ±1.3 kJ/mol)

OCCc1ccoc1 < O=CC1C=COCC1 < C=C1OCCC1C=O < C#C[C@@H]1CCO[C@H]1O < C#CC(C=O)CCO < OCCC1=C=COC1
0, 18, 20, 106, 139, 255

CC1=CCC(O)C1 < C=C1CCC(O)C1 < CC1CC=COC1 ≈ CC1(C)CCC1=O < CC1=CCCOC1 < C=C(C)CCC=O < C=C1CCCOC1 < C=C(C)C/C=C\O < C=COCC(=C)C
0, 15, 20, 20, 32, 38, 43, 64, 108

CC(=O)CC(C)(C)C < CC(C=O)C(C)(C)C < C/C(=C/O)C(C)(C)C < C[C@@H]1[C@@H](O)CC1(C)C < C/C=C/OC(C)(C)C
0, 31, 71, 72, 86

C=C(C)C(C)C=O < C/C=C\CCC=O < C=CCC(C)C=O < CC(C=O)C1CC1 < C/C(=C/O)C1CC1 < C/C(=C\O)C1CC1 < C[C@@H]1[CH-][OH+][C@H]2C[C@@H]12
0, 11, 12, 34, 59, 65, 387

COC(=O)C/C(C=O)=C/O < CO[C@@H]1OC(=O)C[C@H]1C=O < COC(=O)CC(C=O)C=O < COC1=C[C@@H](C=O)[C@H](O)O1 < COC1=C[C@@H](C=O)[C@@H](O)O1 < CO/C(O)=C/C(C=O)C=O
0, 3, 17, 99, 104, 124

CO[SiH2]CC(C)OC < COC(OC)C(C)[SiH3] < CO[C@@H](C)[C@@H]([SiH3])OC
0, 144, 181